Computed activation energies (gas phase, electronic energies; relative to separate molecules; closed-shell steps only)

{"reactant": "O=C=CC1([SiH3])CC=N1", "reactions_ev": [{"product": "C=C/N=C(\\[SiH3])C=C=O", "barrier": 0.92, "error": 0.02, "type": "ring opening"}, {"product": "C#N.C=C([SiH3])C=C=O", "barrier": 1.58, "error": 0.09, "type": "retro-[2+2] cycloaddition"}, {"product": "O=C[C@H]1[SiH2][C@]12CC=N2", "barrier": 1.69, "error": 0.02}, {"product": "O=C1CC2([SiH3])C=CN12", "barrier": 2.64, "error": 0.03}]}

---

{"reactant": "C=C1C(=O)[C@H](C)[C@H]1C", "reactions_ev": [{"product": "C=CC(C)C(C)=C=O", "barrier": 2.47, "error": 0.02}, {"product": "C/C=C/C.C=C=C=O", "barrier": 2.69, "error": 0.01, "type": "retro-[2+2] cycloaddition"}]}

---

{"reactant": "CC#CO[C@](O)(Br)[C@H](C)SN", "reactions_ev": [{"product": "CC(SN)C(=O)Br.CC=C=O", "barrier": 0.95, "error": 0.03}, {"product": "CC#CO.CC(SN)C(=O)Br", "barrier": 1.83, "error": 0.03}, {"product": "C/C=C1/OC(O)=C(C)[S+]1N.[Br-]", "barrier": 2.49, "error": 0.09, "type": "loss of bromide"}]}

---

{"reactant": "CCC/C(CN)=C(/O)CC", "reactions_ev": [{"product": "C=C(CCC)C(=O)CC.N", "barrier": 1.24, "error": 0.03, "type": "loss of ammonia"}, {"product": "CCCC(CN)C(=O)CC", "barrier": 1.89, "error": 0.03}, {"product": "CC=C=C(CN)CCC.O", "barrier": 3.57, "error": 0.03, "type": "loss of water"}, {"product": "CC.CCCC(=C=O)CN", "barrier": 4.21, "error": 0.03, "type": "loss of ethane"}, {"product": "CCC/C(CC)=C(/O)CN", "barrier": 5.41, "error": 0.03}]}

---

{"reactant": "C=NC(N)O.FCCNCS", "reactions_ev": [{"product": "NC(O)NCN(CS)CCF", "barrier": 1.66, "error": 0.03, "type": "addition"}, {"product": "CN(SCNCCF)C(N)O", "barrier": 2.46, "error": 0.09, "type": "addition"}]}

---

{"reactant": "CN/C=C(\\N)OC(C)(C)O", "reactions_ev": [{"product": "CC(C)=O.CNCC(N)=O", "barrier": 0.92, "error": 0.03, "type": "loss of acetone"}, {"product": "C=C(C)O.CNCC(N)=O", "barrier": 1.68, "error": 0.03}, {"product": "C/N=C/[C-]([NH3+])OC(C)(C)O", "barrier": 1.77, "error": 0.03, "type": "[1,4] hydrogen shift"}, {"product": "CC(C)=O.CN/C=C(\\N)O", "barrier": 1.89, "error": 0.03, "type": "loss of acetone"}, {"product": "CN/C=C(\\[NH-])[OH+]C(C)(C)O", "barrier": 2.83, "error": 0.03, "type": "[1,3] hydrogen shift"}, {"product": "CC(C)(O)O.CNC=C=N", "barrier": 2.94, "error": 0.03}, {"product": "C.CN/C=C(\\N)OC(C)=O", "barrier": 3.67, "error": 0.03, "type": "loss of methane"}]}